Calculated reaction energies (electronic energies, gas phase; reactants and products apart; closed-shell steps only; from a machine-learned potential)

CO/C(S)=C/C(O)(F)OO

| product | reaction energy (kcal/mol) | kind |
|---|---|---|
| CO/C(S)=C/C(=O)OO.F | -8.3 ± 0.7 | loss of hydrogen fluoride |
| CO.OOC(O)(F)C=C=S | 22.4 ± 0.7 | loss of methanol |

BrC#CC1=CC1.CC#CPC

| product | reaction energy (kcal/mol) | kind |
|---|---|---|
| CP=C=C(C)/C(=C/Br)C1=CC1 | -48.9 ± 0.8 | addition |

CBC.COCOCCF

| product | reaction energy (kcal/mol) | kind |
|---|---|---|
| COCOC(CF)B(C)C.[H][H] | 2.8 ± 0.7 |  |
| C.CBC(F)COCOC | -0.7 ± 0.7 |  |

C#Cc1ccnn1Cl.CC(C)(O)CS

| product | reaction energy (kcal/mol) | kind |
|---|---|---|
| CC(C)(CS)O/C=C/c1ccnn1Cl | -30.1 ± 1.0 | addition |

CCCOCOC

| product | reaction energy (kcal/mol) | kind |
|---|---|---|
| C=CC.COCO | 14.6 ± 0.3 | loss of propene |
| C=O.CCCOC | 16.0 ± 0.3 | loss of formaldehyde |
| CCC=O.COC | 10.2 ± 0.3 |  |
| CCC.COC=O | -12.6 ± 0.3 |  |
| C.CCCOC=O | -17.4 ± 0.3 | loss of methane |
| C=C.COCOC | 27.3 ± 0.3 | loss of ethylene |
| C.C=O.CCC=O | 14.0 ± 0.3 |  |
| COCOC(C)C | -1.0 ± 0.3 |  |
| CC(C)COCO | -12.5 ± 0.3 |  |
| CCCCOCO | -8.3 ± 0.3 |  |

COC(=O)/C=C/C(C=O)CC(=O)O

| product | reaction energy (kcal/mol) | kind |
|---|---|---|
| COC(=O)C[C@H]1OC(=O)C[C@@H]1C=O | -5.1 ± 0.5 |  |

C=CC(C)(S)/N=C\Cl

| product | reaction energy (kcal/mol) | kind |
|---|---|---|
| C=CC(C)([S-])/[NH+]=C\Cl | 30.7 ± 0.6 | [1,3] hydrogen shift |
| C[C@H]1S[C@@]1(C)/N=C\Cl | -10.2 ± 0.6 |  |
| C=CC1(C)N=CS1.Cl | 9.3 ± 0.6 | loss of hydrogen chloride |
| C=CC(=C)/N=C\Cl.S | 14.3 ± 0.6 | loss of hydrogen sulfide |
| C[C@H]1S[C@]1(C)/N=C\Cl | -9.4 ± 0.6 |  |

CONCC#N.OC1N[SiH2]1

| product | reaction energy (kcal/mol) | kind |
|---|---|---|
| CONC(C#N)[SiH2]NCO | -50.4 ± 0.7 |  |
| CONCC(=N)OC1N[SiH2]1 | -13.2 ± 0.7 | addition |

CSC/C=N/C(N)C=O

| product | reaction energy (kcal/mol) | kind |
|---|---|---|
| C=CNC(N)C=O.C=S | 29.8 ± 0.6 |  |
| CSC/C=N/[C@H]1N[C@H]1O | 15.7 ± 0.6 |  |
| CS/C=C/N=C/C=O.N | 12.7 ± 0.6 | loss of ammonia |
| CSC/C=N/C=N.[C-]#[O+].[H][H] | 26.7 ± 0.6 |  |

O=C(Br)CCF

| product | reaction energy (kcal/mol) | kind |
|---|---|---|
| Br.O=C=CCF | 28.5 ± 0.5 | loss of hydrogen bromide |
| C=CC(=O)Br.F | 11.5 ± 0.4 | loss of hydrogen fluoride |
| C=C.O=C(F)Br | 22.9 ± 0.4 | loss of ethylene |
| O/C(Br)=C/CF | 19.4 ± 0.4 | [1,3] hydrogen shift |
| O/C(Br)=C\CF | 19.1 ± 0.4 | [1,3] hydrogen shift |
| FCCBr.[C-]#[O+] | 9.8 ± 0.4 | loss of carbon monoxide |
| O=CC(Br)CF | 12.3 ± 0.4 |  |
| O=C(CF)CBr | 9.5 ± 0.4 |  |

C=CC(C=O)c1cccs1

| product | reaction energy (kcal/mol) | kind |
|---|---|---|
| O=CC1(c2cccs2)CC1 | -0.4 ± 0.7 |  |
| C=C/C(=C\[O-])C1C=CC=[S+]1 | 46.4 ± 2.1 | [1,2] hydrogen shift |
| C=C/C(=C\O)c1cccs1 | 0.2 ± 0.7 | [1,3] hydrogen shift |
| C=C/C(=C/O)c1cccs1 | -1.8 ± 0.7 | [1,3] hydrogen shift |
| C=C/C(C=O)=C1/CC=CS1 | 9.9 ± 0.7 | [1,3] hydrogen shift |
| O=C[C@H]1C=C[C@@]12C=CCS2 | 25.7 ± 0.7 |  |
| C=CC1C=C/C(=C/C=O)S1 | 6.3 ± 0.7 | [1,5] shift of a group |

CC(=O)/C=C/C(C=O)CCl

| product | reaction energy (kcal/mol) | kind |
|---|---|---|
| C=C(C=O)/C=C/C(C)=O.Cl | 11.3 ± 0.7 | loss of hydrogen chloride |
| C/C(O)=C/[C@H]1[C@H](Cl)[C@H]1C=O | 14.7 ± 0.7 |  |
| C/C(O)=C/[C@H]1[C@H](Cl)[C@@H]1C=O | 14.8 ± 0.7 |  |
| C=C(O)/C=C/C(C=O)CCl | 10.3 ± 0.7 | [1,3] hydrogen shift |
| C/C(O)=C/C=C(\C=O)CCl | 2.2 ± 0.7 | [1,5] hydrogen shift |
| C#CC(C)=O.O/C=C\CCl | 47.5 ± 0.7 |  |